Computed reactions, easiest found (electronic energies, gas phase; reactants and products apart; closed-shell steps only)

C#CC1=CC(=O)NC1=O.NO

| product | barrier (kJ/mol) | reaction energy (kJ/mol) | kind |
|---|---|---|---|
| C#CC1=CC(=O)NC1(O)ON | 158 ± 3 | -10 ± 3 | addition |
| NOC=C=C1CC(=O)NC1=O | 224 ± 3 | -74 ± 3 | addition |
| C#CC1=C(O)NC(=O)C1NO | 302 ± 3 | -13 ± 3 | addition |

CC1=N[C@@H]2CC[C@@H]2C1

| product | barrier (kJ/mol) | reaction energy (kJ/mol) | kind |
|---|---|---|---|
| C=C1C[C@H]2CC[C@H]2N1 | 299 ± 2 | +35 ± 2 | [1,3] hydrogen shift |
| CC1=CCCCC=N1 | 299 ± 2 | +10 ± 2 |  |

Br.O=C1C=C(c2ccc(F)cc2)C(=O)N1

| product | barrier (kJ/mol) | reaction energy (kJ/mol) | kind |
|---|---|---|---|
| O=C1C/C(=C2/C=CC(F)=CC2Br)C(=O)N1 | 108 ± 4 | +31 ± 4 | addition |
| O=C1CC(Br)(c2ccc(F)cc2)C(=O)N1 | 130 ± 10 | -55 ± 4 | addition |
| O=C1NC(=O)C(Br)/C1=C1/C=CC(F)=CC1 | 140 ± 4 | +46 ± 5 | addition |
| O=C1C=C([C@]2(Br)C=C[C@H](F)C=C2)C(=O)N1 | 185 ± 4 | +84 ± 4 | addition |
| O=C1NC(=O)[C@@H](c2ccc(F)cc2)[C@@H]1Br | 189 ± 4 | -48 ± 4 | addition |

C=CO.CCN=C=N

| product | barrier (kJ/mol) | reaction energy (kJ/mol) | kind |
|---|---|---|---|
| CCNC(=N)CC=O | 82 ± 2 | -132 ± 2 | addition |
| C=COC(=N)NCC | 142 ± 2 | -92 ± 2 | addition |
| C/C=N/C(=N)CCO | 160 ± 2 | -91 ± 2 | addition |
| CCN=C=NC(C)O | 189 ± 2 | -90 ± 2 | addition |

CCC(=S)O/C(F)=C/F

| product | barrier (kJ/mol) | reaction energy (kJ/mol) | kind |
|---|---|---|---|
| CC=C=S.O=C(F)CF | 188 ± 3 | +1 ± 3 |  |
| CCC(=S)C(F)C(=O)F | 203 ± 3 | -105 ± 3 | [1,3] shift of a group |
| C/C=C(\S)O/C(F)=C/F | 278 ± 3 | +50 ± 3 | [1,3] hydrogen shift |
| CCC(=O)S.FC#CF | 338 ± 3 | +231 ± 3 |  |

NC(O)N=C(F)F

| product | barrier (kJ/mol) | reaction energy (kJ/mol) | kind |
|---|---|---|---|
| N=C(F)F.NC=O | 159 ± 2 | -12 ± 2 |  |
| NC(F)(F)/N=C/O | 163 ± 2 | -68 ± 2 | [1,3] shift of a group |
| N.O=CN=C(F)F | 168 ± 2 | +39 ± 2 | loss of ammonia |
| N=CN=C(F)F.O | 252 ± 2 | +55 ± 2 | loss of water |

C=CO.O=C1C=CC(=O)N1

| product | barrier (kJ/mol) | reaction energy (kJ/mol) | kind |
|---|---|---|---|
| O=CCC1CC(=O)NC1=O | 99 ± 3 | -149 ± 3 | addition |
| CC(O)OC1=NC(=O)C=C1 | 148 ± 3 | -26 ± 3 | addition |
| O=C1C=CC(OCCO)=N1 | 226 ± 3 | +24 ± 3 | addition |
| O=C1NC2=C[C@@H]1C[C@H](O)O2 | 243 ± 3 | +194 ± 3 | [4+2] cycloaddition |
| O=C1NC2=C[C@@H]1[C@H](O)CO2 | 291 ± 3 | +226 ± 3 | [4+2] cycloaddition |
| O=C1NC2=C[C@@H]1[C@@H](O)CO2 | 291 ± 3 | +221 ± 3 | [4+2] cycloaddition |

CO[C@@H]1O[SiH2][C@H]2[C@H](C)[C@@H]12

| product | barrier (kJ/mol) | reaction energy (kJ/mol) | kind |
|---|---|---|---|
| C=C[C@H]1C[C@H](OC)O[SiH2]1 | 341 ± 3 | -5 ± 3 |  |
| CC[C@@H]1C=[SiH]O[C@H]1OC | 354 ± 9 | +105 ± 3 |  |

CNC.O=C1C=CC(=O)N1

| product | barrier (kJ/mol) | reaction energy (kJ/mol) | kind |
|---|---|---|---|
| CN(C)C1(O)C=CC(=O)N1 | 129 ± 3 | -13 ± 3 | addition |
| C=CC(=O)NC(=O)N(C)C | 256 ± 3 | -31 ± 3 |  |

C=[N+](C)[O-].CC(=O)OCN=C=N

| product | barrier (kJ/mol) | reaction energy (kJ/mol) | kind |
|---|---|---|---|
| CN1COC(C)(OCN=C=N)O1 | 87 ± 4 | -17 ± 4 | [3+2] cycloaddition |
| C=NOC(C)(OC)OCN=C=N | 290 ± 4 | +18 ± 4 |  |
| C=C=O.C=NO.COCN=C=N | 339 ± 4 | +159 ± 4 | loss of ketene |

C#CCN=C=N.[SiH4]

| product | barrier (kJ/mol) | reaction energy (kJ/mol) | kind |
|---|---|---|---|
| C#CCN([SiH3])C=N | 145 ± 2 | -170 ± 2 | addition |

C=[N+](C)[O-].O=C(O)CC1=CC(=O)NC1=O

| product | barrier (kJ/mol) | reaction energy (kJ/mol) | kind |
|---|---|---|---|
| CN1C[C@@]2(CC(=O)O)C(=O)NC(=O)[C@H]2O1 | 39 ± 4 | -125 ± 4 | [3+2] cycloaddition |